Loss of water: 10 computed examples (gas phase, electronic energies; products apart; closed-shell steps only; machine-learned potential)

(barrier, reaction energy; kcal/mol)
- C=CC(C)C(C)(O)O → C=CC(C)C(=C)O.O: 68.4 ± 0.3, +21.2 ± 0.3
- CC(N)(O)OCNN → CC(=N)OCNN.O: 47.5 ± 0.6, +8.3 ± 0.6
- CC[C@H]1C[C@@H](O)[C@@H]1Cl → CC[C@H]1C=C[C@@H]1Cl.O: 77.9 ± 0.6, +20.2 ± 0.6
- COCC([SiH3])N(C)O → C=NC([SiH3])COC.O: 57.4 ± 0.6, -22.6 ± 0.6
- CC(C)=C(O)C(O)S → C=C(C)/C(O)=C/S.O: 66.4 ± 0.6, +6.1 ± 0.6
- CCOC(O)(Cl)C(C)C → CCOC(Cl)=C(C)C.O: 78.7 ± 0.6, +21.1 ± 0.6
- CCCC#CC(O)CCC → CC/C=C/C#CCCC.O: 71.4 ± 0.4, +8.7 ± 0.4
- C=C(O)C(C)(C)NOC → C#CC(C)(C)NOC.O: 85.8 ± 0.6, +31.9 ± 0.6
- CC1(C)C(=O)CCC1(N)O → CC1(C)C(=N)CCC1=O.O: 54.4 ± 0.7, +12.8 ± 0.7
- C=C(C)/N=C/NCO → C=N/C=N/C(=C)C.O: 61.8 ± 0.6, +23.6 ± 0.6